Computed activation energies (gas phase, electronic energies; relative to separate molecules; closed-shell steps only)

{"reactant": "C=C=C/C=C(/C)CC", "reactions_kcal_mol": [{"product": "C=C/C=C\\C1(C)CC1", "barrier": 51.7, "error": 2.0}, {"product": "C#C/C=C\\C(C)CC", "barrier": 54.1, "error": 0.3, "type": "[1,5] hydrogen shift"}]}


{"reactant": "CC(=C=O)N(C)C1NO1", "reactions_kcal_mol": [{"product": "CC(=C=O)N(C)NC=O", "barrier": 31.6, "error": 2.1}, {"product": "C/C(C(=O)[O-])=[N+](\\C)C=N", "barrier": 33.5, "error": 2.1}, {"product": "CC(=C=O)N(C)C(N)=O", "barrier": 42.8, "error": 2.1}, {"product": "CC(=C=O)N(C)/C=N/O", "barrier": 52.8, "error": 0.7}]}


{"reactant": "NN[C@H](F)O[C@H](F)CO", "reactions_kcal_mol": [{"product": "F.N/N=C\\OC(F)CO", "barrier": 43.0, "error": 0.6, "type": "loss of hydrogen fluoride"}, {"product": "C=C(F)OC(F)NN.O", "barrier": 81.2, "error": 0.6, "type": "loss of water"}]}


{"reactant": "COC[NH2+]C1CO1", "reactions_kcal_mol": [{"product": "C=[NH+]C1CO1.CO", "barrier": 32.7, "error": 0.5, "type": "loss of methanol"}, {"product": "[CH2-]/[O+]=C\\[NH2+]COC", "barrier": 61.9, "error": 2.1, "type": "ring opening"}, {"product": "COC[NH2+]C(C)=O", "barrier": 62.2, "error": 2.1}, {"product": "CC1([NH2+]CO)CO1", "barrier": 106.4, "error": 0.6}]}


{"reactant": "CNN1BC1C.CPC1(C)CC1", "reactions_kcal_mol": [{"product": "C/C=[N+](\\NC)[BH-]1CCC1(C)PC", "barrier": 26.0, "error": 0.9}]}


{"reactant": "C[C@H]1N[C@@H](Br)N1C", "reactions_kcal_mol": [{"product": "CC(Br)N(C)C=N", "barrier": 42.1, "error": 0.6}]}


{"reactant": "C=NC(C)(O)S", "reactions_kcal_mol": [{"product": "C=[NH+]C(C)(O)[S-]", "barrier": 28.5, "error": 0.4, "type": "[1,3] hydrogen shift"}, {"product": "C=NC(C)=O.S", "barrier": 37.0, "error": 0.4, "type": "loss of hydrogen sulfide"}, {"product": "C=NC(C)=S.O", "barrier": 37.0, "error": 0.4, "type": "loss of water"}, {"product": "C=N.CC(=O)S", "barrier": 41.0, "error": 0.4}, {"product": "CN1SC1(C)O", "barrier": 65.5, "error": 2.0}]}


{"reactant": "CC(Br)SN.O=C(F)OCF", "reactions_kcal_mol": [{"product": "CC(Br)SNC(=O)OCF.F", "barrier": 27.8, "error": 0.8}, {"product": "C[C@H](Br)SN[C@@](O)(F)OCF", "barrier": 34.1, "error": 0.8, "type": "addition"}, {"product": "C[C@H](Br)SN[C@](O)(F)OCF", "barrier": 38.1, "error": 0.8, "type": "addition"}, {"product": "CC(Br)SNC(=O)F.OCF", "barrier": 42.2, "error": 0.8}, {"product": "F.NSC(Br)CC(=O)OCF", "barrier": 79.3, "error": 0.8}, {"product": "C[C@](Br)(SN)[C@@](O)(F)OCF", "barrier": 79.4, "error": 0.8, "type": "addition"}]}


{"reactant": "O=C1C=C(CF)C([O-])(F)O1", "reactions_kcal_mol": [{"product": "O=C1OC([O-])=CC1(F)CF", "barrier": 8.8, "error": 0.7, "type": "[1,2] shift of a group"}, {"product": "F.O=C1OC([O-])=C/C1=C\\F", "barrier": 14.8, "error": 0.7, "type": "loss of hydrogen fluoride"}, {"product": "O=C(F)/C=C(/CF)C(=O)[O-]", "barrier": 17.3, "error": 0.7}]}


{"reactant": "C[C@@H](F)CCC[C@H](C)N", "reactions_kcal_mol": [{"product": "C/C=C/CCC(C)N.F", "barrier": 61.0, "error": 0.6, "type": "loss of hydrogen fluoride"}, {"product": "C=CCCCC(C)F.N", "barrier": 74.0, "error": 0.6, "type": "loss of ammonia"}, {"product": "C/C=C/CCC(C)F.N", "barrier": 74.7, "error": 0.6, "type": "loss of ammonia"}]}


{"reactant": "C[C@H]1CCC[C@H](O)N1", "reactions_kcal_mol": [{"product": "CC(N)CCCC=O", "barrier": 42.1, "error": 0.6}, {"product": "CC1CCCC=N1.O", "barrier": 50.1, "error": 0.6, "type": "loss of water"}, {"product": "C=CCCCC(N)O", "barrier": 80.3, "error": 0.6}, {"product": "CCCC(C)NC=O", "barrier": 80.9, "error": 0.6}, {"product": "C[C@H]1CC[C@H](CO)N1", "barrier": 98.8, "error": 0.6}, {"product": "C/C=N/C(O)CCC", "barrier": 108.7, "error": 0.6}]}


{"reactant": "N=CC(N)(N)C=O", "reactions_kcal_mol": [{"product": "C#N.NC(N)=CO", "barrier": 35.7, "error": 0.5, "type": "loss of hydrogen cyanide"}, {"product": "NC=C(N)N.[C-]#[O+]", "barrier": 49.0, "error": 0.5, "type": "loss of carbon monoxide"}, {"product": "N.N=CC(=N)C=O", "barrier": 51.4, "error": 0.5, "type": "loss of ammonia"}, {"product": "N=C[C@]1(N)N[C@@H]1O", "barrier": 61.0, "error": 0.5}, {"product": "N=CC(=N)N.[C-]#[O+].[H][H]", "barrier": 64.2, "error": 0.5}, {"product": "N=C(N)C=O.[C-]#[NH+].[H][H]", "barrier": 85.2, "error": 0.5}]}